Computed activation energies (gas phase, no zero-point energy; relative to separate molecules; ±4 kJ/mol)

# NCC(N)=C=O.S=C1CCCO1
→ NC[C@]1(N)S[C@]2(CCCO2)C1=O: barrier 75 kJ/mol  ([2+2] cycloaddition)
→ CCCOC(=S)NC(=C=O)CN: barrier 324 kJ/mol